Loss of water: 6 computed examples (electronic energies, gas phase; products apart; closed-shell steps only; ±0.6 kcal/mol)

(reaction energy; kcal/mol)
C=CCC(O)(F)N(C)/C=N/O>>C=CCC(O)(F)N(C)C#N.O  -24
ON1CCOC1Br>>BrC1=NCCO1.O  -26
CS[Si@@](C)(CCl)[C@H](O)CS>>CS[Si](C)(/C=C/S)CCl.O  9
OCCCOCCl>>C=CCOCCl.O  12
BN1CCCCC1(O)Br>>BN1CCCC=C1Br.O  21
CC/C(CO)=C(\C)C=O>>C=C(CC)C(C)=C=O.O  9